Isomers by computed energy, kcal/mol (gas phase, no zero-point energy; best shapes found; from a machine-learned potential, ±0.8 kcal/mol)

isomer,energy
NNC1CCOC(=O)OC1=O,0
CCOC(=O)OC(=O)/C=N/N,1
C=CC(NN)C(=O)OC(=O)O,8
NNC(CC=O)C(=O)OC=O,14
NNC1=C(O)OC(=O)OCC1,19

isomer,energy
CC1=CC(N)C=C1,0
C#CC(C)CC=N,28
C=C1[C@H](C)[C@H]1C=N,30
C#CC(C)/C=C/N,30
C=C1[C@H](C)[C@@H]1C=N,31